Lowest calculated barriers found (gas phase, no zero-point energy; relative to separate molecules; ±3 kJ/mol)

CN1NCC=C1F

| product | barrier (kJ/mol) | reaction energy (kJ/mol) |
|---|---|---|
| C[N+]1=NCC[C-]1F | 222 | 54 |
| C=N/C(F)=C\CN | 288 | -63 |

* * *

C=NC(=S)OC.SCC1BO1

| product | barrier (kJ/mol) | reaction energy (kJ/mol) |
|---|---|---|
| CO/C(S)=N/CC1(CS)BO1 | 137 | -94 |
| C/N=C(/OC)SC1(CS)BO1 | 209 | -69 |